Computed activation energies (electronic energies, gas phase; closed-shell steps only; from a machine-learned potential)

product, barrier (kcal/mol)

**C=C(CN=O)C(O)(F)CC**
C=C(CN=O)C(=O)CC.F	40 ± 1  (loss of hydrogen fluoride)
C=C(/C=[NH+]\[O-])C(O)(F)CC	50 ± 1  ([1,2] hydrogen shift)
C=C(CN=O)/C(O)=C\C.F	58 ± 1  (loss of hydrogen fluoride)
C#CC(O)(F)CC.C=NO	65 ± 1
C/C(CN=O)=C(\O)F.C=C	65 ± 1  (loss of ethylene)
CC[C@@]1(F)O[C@]1(C)CN=O	72 ± 1
C=C(CN=O)/C(F)=C/C.O	78 ± 1  (loss of water)
C=CCN=O.CCC(=O)F	85 ± 1
C=C(CN=O)C(=O)F.CC	87 ± 1  (loss of ethane)

**NC1=NSC1(F)C=O**
N/C(N=S)=C(\F)C=O	24 ± 2  (ring opening)
NC1=NSOC=C1F	32 ± 2  ([1,3] shift of a group)
N#CN.O=CC(F)=S	42 ± 2  (retro-[2+2] cycloaddition)
N=C=NS/C(F)=C/O	51 ± 1
N=C1NSC1(F)C=O	61 ± 1  ([1,3] hydrogen shift)

**CC(C)C#CC(C)(C)S**
CC(C)=C=C(S)C(C)C	57 ± 2  ([1,3] shift of a group)
CC(C)/C=C1/SC1(C)C	59 ± 1
C=C(C)C#CC(C)C.S	61 ± 2  (loss of hydrogen sulfide)
CC(C)C1=C(S)C1(C)C	70 ± 2

**CCC(N)CCF**
C=CC(N)CC.F	63 ± 1  (loss of hydrogen fluoride)
CC/C=C/CF.N	68 ± 1  (loss of ammonia)
C=C(N)CC.CF	96 ± 2  (loss of fluoromethane)
CC.N=CCCF	103 ± 1  (loss of ethane)
CCC=N.CCF	104 ± 1
CCC(CN)CF	124 ± 1

**N=NC(N)C1(S)CC1**
NC(N=[NH2+])C1([S-])CC1	36 ± 1  ([1,5] hydrogen shift)
CC/C(S)=C/N.N#N	45 ± 1  (loss of nitrogen)
N#N.NCC1(S)CC1	52 ± 2  (loss of nitrogen)
CC/C(S)=C\N.N#N	63 ± 1  (loss of nitrogen)
CCC(=S)C(N)N=N	64 ± 1
N/C=N\N.SC1=CC1	72 ± 1

**C=C1C[C@@H]2C[C@H](C1)O2**
C=CCC(=C)CC=O	60 ± 1
C=C1C=CCC(O)C1	64 ± 1
C=C(C)CC1C=CO1	70 ± 1
C=C1C[C@@H]2CC[C@H]1O2	81 ± 1
C=C1C[C@H]2[CH-][C@@H](C1)[OH+]2	88 ± 1  (hydrogen shift)

**F[C@@H]1NC[C@H]1Cl**
ClC1C=NC1.F	50 ± 1  (loss of hydrogen fluoride)
ClC1=CNC1.F	52 ± 1  (loss of hydrogen fluoride)
F[C@H]1CN[C@@H]1Cl	57 ± 1
Cl.FC1C=CN1	71 ± 1  (loss of hydrogen chloride)
F[C@@H](Cl)[C@@H]1CN1	72 ± 1
F[C@@H]1N[C@H]1CCl	72 ± 1
C=N.F/C=C\Cl	73 ± 2  (retro-[2+2] cycloaddition)
Cl.FC1=CCN1	74 ± 1  (loss of hydrogen chloride)

**C=C/N=C1/COCO1**
C1=NC2(C1)COCO2	53 ± 1  (ring closure (ring of 4))
C=CNC1=COCO1	77 ± 1  ([1,3] hydrogen shift)
C/C=N\[C-]1COC=[O+]1	78 ± 1  ([1,6] hydrogen shift)
C=C/N=C/COC=O	78 ± 1